Computed reactions, easiest found (gas phase, no zero-point energy; reactants and products apart)

# CC1=C(S)N[C@H](C)[C@H]1Cl
  CC1=C[C@@H](C)N[C@]1(S)Cl   barrier 19.0 ± 0.7 kcal/mol, energy change +1.8 ± 0.6 kcal/mol  ([1,3] shift of a group)
  CC1=C([S-])[NH2+][C@H](C)[C@H]1Cl   barrier 33.3 ± 0.6 kcal/mol, energy change +11.8 ± 0.6 kcal/mol  ([1,3] hydrogen shift)
  CC/C(Cl)=C(/C)C(=N)S   barrier 83.1 ± 0.7 kcal/mol, energy change +9.7 ± 0.6 kcal/mol
  C/C=C(/Cl)C(C)C(=N)S   barrier 84.4 ± 0.7 kcal/mol, energy change +11.5 ± 0.6 kcal/mol

# CCC(C)(N)C(N)=O
  CCC(C)(N)C(=N)O   barrier 48.4 ± 0.6 kcal/mol, energy change +14.3 ± 0.6 kcal/mol  ([1,3] hydrogen shift)
  CC[C@]1(C)N[C@]1(N)O   barrier 63.2 ± 0.6 kcal/mol, energy change +35.4 ± 0.6 kcal/mol
  C=C(CC)C(N)=O.N   barrier 74.3 ± 0.6 kcal/mol, energy change +19.0 ± 0.6 kcal/mol  (loss of ammonia)
  CCC(C)N.N=C=O   barrier 93.0 ± 0.6 kcal/mol, energy change +20.7 ± 0.6 kcal/mol  (loss of isocyanic acid)
  CC.CC(=N)C(N)=O   barrier 103.8 ± 0.6 kcal/mol, energy change +16.8 ± 0.6 kcal/mol  (loss of ethane)
  C[C@]1(N)CCO[C@@H]1N   barrier 109.7 ± 2.1 kcal/mol, energy change +21.5 ± 0.6 kcal/mol

# CC(F)/C=C1\CS1
  CC(=S)/C=C(/C)F   barrier 54.7 ± 0.5 kcal/mol, energy change -14.8 ± 0.5 kcal/mol
  CC(F)/C=C\C=S   barrier 64.3 ± 0.5 kcal/mol, energy change -7.4 ± 0.5 kcal/mol
  CC(F)C#CCS   barrier 72.4 ± 2.1 kcal/mol, energy change +10.4 ± 0.5 kcal/mol

# CC1=C(F)CCN1O
  CC1=NCCC1(O)F   barrier 39.6 ± 0.6 kcal/mol, energy change -48.5 ± 0.6 kcal/mol  ([1,3] shift of a group)
  CC1=NCC=C1F.O   barrier 41.6 ± 0.6 kcal/mol, energy change -30.5 ± 0.6 kcal/mol  (loss of water)
  CC1=[N+]([O-])CCC1F   barrier 65.2 ± 0.6 kcal/mol, energy change -10.1 ± 0.6 kcal/mol  ([1,4] hydrogen shift)
  C=C(F)/C(C)=N\CO   barrier 74.2 ± 0.6 kcal/mol, energy change -19.1 ± 0.6 kcal/mol

# C=C/C(Cl)=N\C(=C)C
  CC1=N[C@]2(Cl)C[C@@H]2C1   barrier 45.1 ± 2.1 kcal/mol, energy change -9.8 ± 0.6 kcal/mol

# CC(F)OCCF
  C=COCCF.F   barrier 53.8 ± 0.5 kcal/mol, energy change +21.1 ± 0.5 kcal/mol  (loss of hydrogen fluoride)
  C=COC(C)F.F   barrier 66.4 ± 0.5 kcal/mol, energy change +10.9 ± 0.5 kcal/mol  (loss of hydrogen fluoride)
  C=CF.CC(O)F   barrier 75.0 ± 0.5 kcal/mol, energy change +15.0 ± 0.5 kcal/mol
  C=CF.OCCF   barrier 78.6 ± 0.5 kcal/mol, energy change +27.0 ± 0.5 kcal/mol
  CC=O.FCCF   barrier 79.8 ± 0.5 kcal/mol, energy change +15.6 ± 0.5 kcal/mol  (loss of acetaldehyde)
  F.FC1CCCO1   barrier 94.9 ± 0.5 kcal/mol, energy change -4.9 ± 0.5 kcal/mol  (loss of hydrogen fluoride)

# C=C1NCC1CC=O
  O[C@H]1CC2=NC[C@H]2C1   barrier 35.6 ± 0.6 kcal/mol, energy change +4.0 ± 0.6 kcal/mol
  C[C@]12NC[C@H]1C=CO2   barrier 53.0 ± 0.6 kcal/mol, energy change -6.8 ± 0.6 kcal/mol
  C=COCC1=CCN1   barrier 57.1 ± 0.6 kcal/mol, energy change +24.8 ± 0.6 kcal/mol  ([3,3] sigmatropic shift)
  C1CC2CN=C2CO1   barrier 61.0 ± 0.6 kcal/mol, energy change +3.8 ± 0.6 kcal/mol
  C=C1[C@H]2C[C@H](O)N1C2   barrier 64.2 ± 0.6 kcal/mol, energy change +10.4 ± 0.6 kcal/mol
  N=C1C[C@H]2C[C@@H]1CO2   barrier 72.5 ± 0.6 kcal/mol, energy change -22.7 ± 0.6 kcal/mol
  C=C1CNC1=C.C=O   barrier 77.6 ± 0.6 kcal/mol, energy change +32.4 ± 0.6 kcal/mol  (loss of formaldehyde)

# C=NC1(O)CO1.CC(=O)P(C)O
  C=N[C@]1(O[C@@](C)(O)P(C)O)CO1   barrier 40.5 ± 0.8 kcal/mol, energy change -8.9 ± 0.8 kcal/mol  (addition)